Isomers, calculated energies in kJ/mol (electronic energies, gas phase; best shapes found; ±3 kJ/mol)

| isomer | energy |
|---|---|
| CCC(=O)C[C@@H](C)[C@@H](C)F | 0 |
| CO[C@H]1CC[C@@H](F)[C@H](C)C1 | 25 |
| C=C(C[C@@H](C)[C@@H](C)F)OC | 89 |